Addition, calculated reaction energy and barrier (gas phase, electronic energies; relative to separate molecules; closed-shell steps only; ±0.8 kcal/mol)

reaction energy, barrier in kcal/mol
CC(N)C(=N)O.CC=C=C1CS1 | C/C=C(\NC(=O)[C@H](C)N)[C@@H]1CS1 | -53 | 37
C=C([SiH3])C=O.NC#CC1=CC1 | C=C(C=O)[SiH2]C1CC1=C=CN | -48 | 34
C=C1NN1CC.CN(C)C(N)=O | CCN1N=C1COC(N)N(C)C | 21 | 70
CC(=C=O)SS.N=CPN | CC(C=O)(SS)P(N)C=N | -27 | 29